Calculated reaction energies (electronic energies, gas phase; relative to separate molecules; products apart, ions in contact; ±0.6 kcal/mol)

Reactions of C=C(N)O/C(CC)=N\CCN
1. CC(N)=O.CC=C=NCCN; ΔE = 5.4 kcal/mol
2. C=C(N)OC1(CC)NCCN1; ΔE = -7.5 kcal/mol
3. C=C/N=C(/CC)OC(=C)N.N; ΔE = 11.9 kcal/mol  (loss of ammonia)

---

Reactions of C=C(O)C(F)C=O
1. O=C1C[C@H](O)[C@@H]1F; ΔE = 2.8 kcal/mol
2. C=C=O.O/C=C\F; ΔE = 23.5 kcal/mol  (loss of ketene)
3. C=C1O[C@H](O)[C@@H]1F; ΔE = 10.7 kcal/mol
4. CC(=O)C(F)C=O; ΔE = -9.7 kcal/mol  ([1,3] hydrogen shift)
5. C=C(O)/C(F)=C\O; ΔE = 3.4 kcal/mol  ([1,3] hydrogen shift)
6. C=C=C(F)C=O.O; ΔE = 29.2 kcal/mol  (loss of water)

---

Reactions of COC(C)C=C=C=NSC
1. C=S.COC(C)/C=C/C#N; ΔE = -17.8 kcal/mol
2. C=S.COC(C)/C=C\C#N; ΔE = -18.3 kcal/mol
3. C/C=C/C=C=NSC.C=O; ΔE = -2.5 kcal/mol  (loss of formaldehyde)
4. CO[C@H]1C[C@@H]1C#CNSC; ΔE = 12.5 kcal/mol

---

Reactions of C[C@]1([C@H]2BC2)C[C@@H]1F
1. B/C=C/[C@@]1(C)C[C@@H]1F; ΔE = -17.1 kcal/mol
2. CC1(C2BC2)C=C1.F; ΔE = 37.7 kcal/mol  (loss of hydrogen fluoride)

---

Reactions of C[SiH2]O[C@H](C)[C@H](O)OC#N
1. C[SiH2]OC(C)C=O.N=C=O; ΔE = -8.0 kcal/mol  (loss of isocyanic acid)
2. C[SiH2]O/C(C)=C\O.N=C=O; ΔE = -4.1 kcal/mol  (loss of isocyanic acid)
3. C[C@H]1O[Si@@H](C)N=CO[C@H]1O; ΔE = -35.8 kcal/mol
4. C=CC(O)OC#N.C[SiH2]O; ΔE = 20.2 kcal/mol

---

Reactions of CC#CNC(F)SCC
1. CC#C/N=C/SCC.F; ΔE = 4.4 kcal/mol  (loss of hydrogen fluoride)
2. CC#C/N=C/F.CCS; ΔE = 16.0 kcal/mol
3. C/C=[C-]/[NH+]=C(\F)SCC; ΔE = 32.1 kcal/mol  ([1,4] hydrogen shift)
4. CC#CNC=S.CCF; ΔE = 10.0 kcal/mol
5. CC=C=NC(F)SCC; ΔE = -9.3 kcal/mol

---

Reactions of COC1(S)C=C1.O=c1o[nH]cc1F
1. CO[C@]1(S)C[C@@H]1[C@@]1(F)C=NOC1=O; ΔE = -55.0 kcal/mol  (addition)

---

Reactions of NC1CC(O)=N1.O=C1S/C1=N/S
1. NC1CC(O)=[N+]1/C(=N/S)C(=O)[S-]; ΔE = -36.3 kcal/mol

---

Reactions of C[C@@H](CS)O[C@H](C)O
1. CC(O)CS.CC=O; ΔE = 12.1 kcal/mol  (loss of acetaldehyde)
2. C=COC(C)CS.O; ΔE = 19.9 kcal/mol  (loss of water)
3. C/C=C/S.CC(O)O; ΔE = 16.6 kcal/mol
4. C=CCS.CC(O)O; ΔE = 18.5 kcal/mol
5. C=C(C)OC(C)O.S; ΔE = 17.0 kcal/mol  (loss of hydrogen sulfide)
6. C.CC(CS)OC=O; ΔE = -0.5 kcal/mol  (loss of methane)

---

Reactions of CCC(O)(Br)NS
1. Br.CC/C(O)=[NH+]/[S-]; ΔE = 8.6 kcal/mol  (loss of hydrogen bromide)
2. CC/C(O)=[NH+]\S.[Br-]; ΔE = -5.1 kcal/mol  (dissociation)

---

Reactions of N[C@H](O)[C@@H]1SC[C@@H]2CN1S2
1. N.O=C[C@@H]1SC[C@@H]2CN1S2; ΔE = 15.7 kcal/mol  (loss of ammonia)
2. N=C[C@@H]1SC[C@@H]2CN1S2.O; ΔE = 14.8 kcal/mol  (loss of water)

---

Reactions of C=COPCC.CCCP1N=NS1
1. CCCP1SCC1OPCC.N#N; ΔE = -75.8 kcal/mol